Easiest reactions found, calculated (gas phase, no zero-point energy; reactants and products apart; closed-shell steps only; from a machine-learned potential)

NC1=C=NCC1=S
1. C=C([S-])C(=[NH2+])C#N; ΔE = -29.1 ± 2.1 kcal/mol; activation energy 16.0 ± 2.1 kcal/mol
2. N=C1C=NCC1=S; ΔE = -43.8 ± 2.1 kcal/mol; activation energy 39.1 ± 2.1 kcal/mol
3. NC1=C=NC=C1S; ΔE = +17.3 ± 2.1 kcal/mol; activation energy 66.6 ± 2.1 kcal/mol


NC1=CSC/C1=C\Cl
1. [NH-]C1=C(CCl)C[S+]=C1; ΔE = +38.9 ± 2.1 kcal/mol; activation energy 61.0 ± 0.6 kcal/mol
2. N/C(C=S)=C1/CC1Cl; ΔE = +32.8 ± 0.6 kcal/mol; activation energy 69.5 ± 0.6 kcal/mol
3. N=C1CSC/C1=C\Cl; ΔE = +1.8 ± 0.6 kcal/mol; activation energy 72.3 ± 0.6 kcal/mol
4. NC1=C2CS[C@@H]1[C@@H]2Cl; ΔE = +68.2 ± 0.6 kcal/mol; activation energy 82.0 ± 0.6 kcal/mol


OC1=NC(=S)NC(Cl)C1
1. O=C1CC(Cl)NC(=S)N1; ΔE = -16.6 ± 0.6 kcal/mol; activation energy 32.3 ± 0.6 kcal/mol
2. Cl.OC1=NC(=S)N=CC1; ΔE = +26.1 ± 0.6 kcal/mol; activation energy 34.1 ± 0.7 kcal/mol
3. OC1=NC(S)=NC(Cl)C1; ΔE = +7.4 ± 0.6 kcal/mol; activation energy 36.0 ± 0.6 kcal/mol
4. OC1CC(Cl)=[NH+]C([S-])=N1; ΔE = +36.8 ± 0.7 kcal/mol; activation energy 71.6 ± 0.6 kcal/mol
5. N=C(S)/N=C(O)\C=C\Cl; ΔE = +26.2 ± 0.6 kcal/mol; activation energy 76.2 ± 0.7 kcal/mol
6. CC(Cl)NC(=S)N=C=O; ΔE = +0.5 ± 0.6 kcal/mol; activation energy 86.8 ± 0.7 kcal/mol
7. N=C(O)CC(Cl)N=C=S; ΔE = +12.1 ± 0.6 kcal/mol; activation energy 89.0 ± 0.6 kcal/mol


C/C=C/C(C)(S)C(C)C
1. CC[C@@H]1S[C@]1(C)C(C)C; ΔE = -6.6 ± 0.6 kcal/mol; activation energy 54.2 ± 0.6 kcal/mol
2. C=CC.CC/C=C(\C)S; ΔE = +24.4 ± 0.6 kcal/mol; activation energy 59.9 ± 0.6 kcal/mol
3. C=C(/C=C/C)C(C)C.S; ΔE = +17.5 ± 0.6 kcal/mol; activation energy 65.0 ± 0.7 kcal/mol
4. C/C=C/C(C)=S.CCC; ΔE = +14.4 ± 0.6 kcal/mol; activation energy 72.2 ± 0.6 kcal/mol


C=COC1(F)CC=N1
1. C=C/N=C(\F)OC=C; ΔE = -10.1 ± 0.6 kcal/mol; activation energy 37.4 ± 0.6 kcal/mol
2. O=CCC1CC(F)=N1; ΔE = -16.0 ± 0.6 kcal/mol; activation energy 38.1 ± 0.6 kcal/mol
3. C=C/N=C(/F)OC=C; ΔE = -6.2 ± 0.6 kcal/mol; activation energy 38.4 ± 0.6 kcal/mol
4. C=C=O.FC1=NCC1; ΔE = +8.4 ± 0.6 kcal/mol; activation energy 56.1 ± 0.6 kcal/mol
5. C#N.C=COC(=C)F; ΔE = +7.6 ± 0.6 kcal/mol; activation energy 68.5 ± 0.6 kcal/mol
6. [C-]#[N+]C(C)(F)OC=C; ΔE = -4.1 ± 0.6 kcal/mol; activation energy 74.7 ± 0.6 kcal/mol


C=C(C)B(C)CC(N)Br
1. C=C(C)[B-](C)(Br)CC=[NH2+]; ΔE = -6.9 ± 0.6 kcal/mol; activation energy 1.4 ± 0.6 kcal/mol
2. Br.C=C(C)B(C)/C=C/N; ΔE = +13.9 ± 0.7 kcal/mol; activation energy 22.0 ± 0.7 kcal/mol


C=C1CCC1=O.NNSCS
1. C=CCCC(=O)N(N)SCS; ΔE = -38.4 ± 0.8 kcal/mol; activation energy 50.4 ± 0.8 kcal/mol
2. C=C(CC)C(=O)SCSNN; ΔE = -36.0 ± 0.8 kcal/mol; activation energy 54.3 ± 0.8 kcal/mol


CC[C@@](C)(S)[C@@H](C)O
1. C=C(CC)C(C)O.S; ΔE = +24.1 ± 0.6 kcal/mol; activation energy 59.4 ± 0.6 kcal/mol
2. C=CC(C)(S)CC.O; ΔE = +16.6 ± 0.6 kcal/mol; activation energy 74.1 ± 0.6 kcal/mol
3. CC=O.CCC(C)S; ΔE = +15.5 ± 0.6 kcal/mol; activation energy 90.8 ± 0.6 kcal/mol


C[SiH](N)C(=N)C=N
1. C[Si]1(N)N/C1=C/N; ΔE = +8.2 ± 0.5 kcal/mol; activation energy 67.6 ± 0.5 kcal/mol
2. C#N.C[SiH2]N.[C-]#[NH+]; ΔE = +44.0 ± 0.5 kcal/mol; activation energy 84.4 ± 0.5 kcal/mol
3. C[SiH](N)/N=C\C=N; ΔE = -7.7 ± 0.5 kcal/mol; activation energy 88.2 ± 0.5 kcal/mol
4. C[SiH](N)/N=C/C=N; ΔE = -11.3 ± 0.5 kcal/mol; activation energy 89.1 ± 2.1 kcal/mol
5. C[Si@@H](N)C1=N[C@@H]1N; ΔE = +21.0 ± 0.5 kcal/mol; activation energy 94.4 ± 0.5 kcal/mol


C/C(C=N)=C/C=C/N
1. CC1=CNC(N)C=C1; ΔE = -9.8 ± 0.6 kcal/mol; activation energy 33.2 ± 0.6 kcal/mol
2. CC(=C=N)/C=C\CN; ΔE = +18.8 ± 0.6 kcal/mol; activation energy 44.7 ± 0.6 kcal/mol
3. C/C(C=C=CN)=C/N; ΔE = +19.5 ± 0.6 kcal/mol; activation energy 51.7 ± 0.6 kcal/mol
4. CC1=CC(CN)N=C1; ΔE = -8.9 ± 0.6 kcal/mol; activation energy 85.9 ± 0.6 kcal/mol


C/C=C(\C)BO.COC1(C)N=N1
1. COC1(C)N2[BH-](O)C(C)C(C)=[N+]21; ΔE = +1.7 ± 0.8 kcal/mol; activation energy 47.0 ± 2.2 kcal/mol


COC(C)(CNO)C(=O)Cl
1. COC1(C)CNOC1=O.Cl; ΔE = -0.2 ± 0.7 kcal/mol; activation energy 21.5 ± 0.7 kcal/mol
2. COC1(C)CN(O)C1=O.Cl; ΔE = +14.7 ± 0.7 kcal/mol; activation energy 33.0 ± 0.7 kcal/mol
3. CO[C@@]1(C)CNO[C@]1(O)Cl; ΔE = +2.4 ± 0.7 kcal/mol; activation energy 44.1 ± 0.7 kcal/mol
4. COC(C)(C=N)C(=O)Cl.O; ΔE = -21.5 ± 0.7 kcal/mol; activation energy 63.6 ± 0.7 kcal/mol
5. C/C(CNO)=C(/O)Cl.C=O; ΔE = +25.0 ± 0.7 kcal/mol; activation energy 63.8 ± 0.7 kcal/mol
6. C=C(CNO)C(=O)Cl.CO; ΔE = +17.4 ± 0.7 kcal/mol; activation energy 72.2 ± 0.7 kcal/mol